Addition, calculated (gas phase, electronic energies; relative to separate molecules; closed-shell steps only; ±0.7 kcal/mol)

(barrier; kcal/mol)
C=C[C@@H]1C[C@H]1O.O=CS → C[C@@H](OC=S)[C@@H]1C[C@H]1O: 25
OC1=C[C@@H]2O[C@H]12.SCC1=CCC1 → O[C@]1([C@@H]2CC=C2CS)C[C@@H]2O[C@@H]21: 25
FC1=CP1.O=C1CCPO1 → FC1=P[C@@H]1O[C@H]1CCPO1: 31
CCCC=O.NNC(=O)Cl → CCCC(O)NNC(=O)Cl: 37
CPC1=CCO1.NOC(=O)Cl → CPC1(NOC(=O)Cl)CCO1: 42
CC(=S)C1=CC1.CC(CO)OCl → CC(=S)C1(OCC(C)OCl)CC1: 47